[R]CC=C=O with hydroxyborane (addition): calculated barriers against R (gas phase, electronic energies; relative to separate molecules; lowest routes found; machine-learned potential, ±2 kJ/mol)

R = allyl: BO.C=CCCC=C=O → BO/C(O)=C/CCC=C

R,barrier / kJ/mol,reaction energy / kJ/mol
silyl,159,-47
mercapto,159,-48
H,162,-43
dihydroxyboryl,180,-32
allyl,168,-40